Calculated reactions, lowest barriers found (gas phase, no zero-point energy; products apart; closed-shell steps only)

# N=C1CSCS1
* N#CCSCS, barrier 65.6 ± 0.4 kcal/mol, ΔE = 6.2 ± 0.4 kcal/mol
* N=C=CSCS, barrier 67.5 ± 0.4 kcal/mol, ΔE = 31.6 ± 0.4 kcal/mol
* S=C1CSCN1, barrier 68.5 ± 2.1 kcal/mol, ΔE = -4.3 ± 0.4 kcal/mol  ([1,3] shift of a group)
* C=C(N)SC=S, barrier 76.8 ± 0.5 kcal/mol, ΔE = 17.3 ± 0.4 kcal/mol
* N=CCSC=S, barrier 84.1 ± 0.5 kcal/mol, ΔE = 15.3 ± 0.4 kcal/mol
* C=S.S=C1CN1, barrier 88.0 ± 0.5 kcal/mol, ΔE = 66.5 ± 0.4 kcal/mol
* CSCSC#N, barrier 98.8 ± 0.4 kcal/mol, ΔE = 9.4 ± 0.4 kcal/mol